Easiest reactions found, calculated (electronic energies, gas phase; reactants and products apart; closed-shell steps only)

From C=NC1C(C)=C1N
→ C=C=C(N)/C=N\C: barrier 37.6 ± 0.5 kcal/mol, ΔE = -9.1 ± 0.5 kcal/mol
→ C/N=C/C(C)=C=N: barrier 45.7 ± 0.5 kcal/mol, ΔE = -26.6 ± 0.5 kcal/mol
→ C=C=C(N)/C=N/C: barrier 46.2 ± 0.5 kcal/mol, ΔE = -17.2 ± 0.5 kcal/mol
→ C#N.CC1=CC1N: barrier 52.2 ± 0.5 kcal/mol, ΔE = 10.5 ± 0.5 kcal/mol  (loss of hydrogen cyanide)
→ C=NCC(C)=C=N: barrier 78.7 ± 0.5 kcal/mol, ΔE = -17.5 ± 0.5 kcal/mol

---

From C=CCNC(=S)NNC(C)=O
→ C=CCN/C(S)=N\NC(C)=O: barrier 38.9 ± 0.8 kcal/mol, ΔE = 15.6 ± 0.8 kcal/mol  ([1,3] hydrogen shift)
→ C=CCSC(=N)NNC(C)=O: barrier 41.7 ± 0.8 kcal/mol, ΔE = 7.8 ± 0.8 kcal/mol  ([3,3] sigmatropic shift)
→ C=CC[NH2+]/C([S-])=N/NC(C)=O: barrier 43.1 ± 0.8 kcal/mol, ΔE = 18.4 ± 0.8 kcal/mol  ([1,3] hydrogen shift)
→ C=CC/N=C(\[S-])[NH2+]NC(C)=O: barrier 45.2 ± 0.8 kcal/mol, ΔE = 22.8 ± 0.8 kcal/mol  ([1,3] hydrogen shift)
→ CC(=O)NN1C(=S)NCC1C: barrier 51.5 ± 0.8 kcal/mol, ΔE = -20.1 ± 0.8 kcal/mol
→ C=CCNC(=N)SOC(C)=N: barrier 62.7 ± 0.8 kcal/mol, ΔE = 15.3 ± 0.8 kcal/mol  ([3,3] sigmatropic shift)
→ C.C=CCNC(=S)NN=C=O: barrier 90.4 ± 0.8 kcal/mol, ΔE = 24.6 ± 0.8 kcal/mol  (loss of methane)

---

From CC1CSCCC1=O
→ CC1CSCC=C1O: barrier 68.2 ± 0.6 kcal/mol, ΔE = 11.2 ± 0.6 kcal/mol  ([1,3] hydrogen shift)
→ C=CC(=O)C(C)CS: barrier 69.4 ± 0.6 kcal/mol, ΔE = 19.4 ± 0.6 kcal/mol
→ C=C(C)C(=O)CCS: barrier 71.4 ± 0.6 kcal/mol, ΔE = 17.7 ± 0.6 kcal/mol
→ CC1=C(O)CCSC1: barrier 77.0 ± 0.6 kcal/mol, ΔE = 10.3 ± 0.6 kcal/mol  ([1,3] hydrogen shift)
→ CCSCC(C)=C=O: barrier 86.7 ± 0.6 kcal/mol, ΔE = 25.2 ± 0.6 kcal/mol

---

From O=C(O)NC(=S)Nc1ccco1
→ N=C(S)Nc1ccco1.O=C=O: barrier 24.8 ± 0.8 kcal/mol, ΔE = 14.3 ± 0.8 kcal/mol  (loss of carbon dioxide)
→ O=C(O)/N=C(/S)Nc1ccco1: barrier 38.0 ± 0.9 kcal/mol, ΔE = 16.1 ± 0.8 kcal/mol  ([1,3] hydrogen shift)
→ NC(=O)O.S=C=Nc1ccco1: barrier 61.7 ± 0.8 kcal/mol, ΔE = 18.2 ± 0.8 kcal/mol
→ N=C1CC=CO1.O=C(O)N=C=S: barrier 78.2 ± 0.8 kcal/mol, ΔE = 34.8 ± 0.8 kcal/mol
→ O=C(O)NC1=N[C@@H]2OC=C[C@@H]2S1: barrier 81.7 ± 0.9 kcal/mol, ΔE = 7.6 ± 0.8 kcal/mol

---

From C=C(Cl)N1SC1(Br)Br
→ S=C(Br)/N=C(/Cl)CBr: barrier 31.2 ± 2.1 kcal/mol, ΔE = -33.7 ± 0.6 kcal/mol
→ ClC1=NC(Br)(Br)SC1: barrier 35.9 ± 2.1 kcal/mol, ΔE = -41.7 ± 0.6 kcal/mol  ([1,3] shift of a group)

---

From C/N=C1\OCON1C
→ C=NC(=O)NC.C=O: barrier 46.6 ± 0.6 kcal/mol, ΔE = -26.5 ± 0.6 kcal/mol  (loss of formaldehyde)
→ C=N/C(=N/C)OCO: barrier 64.3 ± 0.6 kcal/mol, ΔE = -23.6 ± 0.6 kcal/mol
→ CN(C)C1=NOCO1: barrier 80.0 ± 0.6 kcal/mol, ΔE = -2.9 ± 0.6 kcal/mol  ([1,3] shift of a group)

---

From ClC12C=NCP(O1)S2
→ O=C(Cl)/C=N\CP=S: barrier 22.6 ± 0.6 kcal/mol, ΔE = 3.2 ± 0.6 kcal/mol
→ O=PC/N=C\C(=S)Cl: barrier 33.5 ± 0.6 kcal/mol, ΔE = 14.7 ± 0.6 kcal/mol

---

From BrC1CC=CC1.O=C(S)C(=O)Cl
→ O=C(Cl)C(=S)O[C@@H]1CC[C@@H](Br)C1: barrier 23.5 ± 0.8 kcal/mol, ΔE = -14.1 ± 0.8 kcal/mol  (addition)
→ O=C(S)[C@@](O)(Cl)[C@@H]1C=C[C@@H](Br)C1: barrier 27.2 ± 0.8 kcal/mol, ΔE = -18.2 ± 0.8 kcal/mol  (addition)
→ O=C(Cl)[C@@](O)(S)[C@@H]1C=C[C@@H](Br)C1: barrier 33.5 ± 0.8 kcal/mol, ΔE = -14.4 ± 0.8 kcal/mol  (addition)
→ O=C(S)[C@@H](Cl)O[C@@H]1C=C[C@@H](Br)C1: barrier 38.4 ± 0.9 kcal/mol, ΔE = -3.6 ± 0.8 kcal/mol  (addition)
→ O=C(S)[C@@](O)(Cl)[C@@H]1C=CC[C@H]1Br: barrier 75.3 ± 0.8 kcal/mol, ΔE = -16.4 ± 0.8 kcal/mol  (addition)